Calculated reactions (gas phase, no zero-point energy; relative to separate molecules)

From NO[C@]1(S)CN[C@@]1(Cl)CF

| product | barrier (kJ/mol) |
|---|---|
| Cl.NOC1(S)CN=C1CF | 121 ± 3 |
| FCC1(Cl)NCC1=S.NO | 196 ± 3 |
| NOC(=S)CNC(Cl)CF | 290 ± 3 |
| CNC(Cl)(CF)C(=S)ON | 293 ± 3 |

---

From CCN1CCC1[SiH3]

| product | barrier (kJ/mol) |
|---|---|
| CC[NH+]1CCC1[SiH2-] | 209 ± 2 |
| C=C[SiH3].C=NCC | 234 ± 9 |
| C=C.CC/N=C/[SiH3] | 236 ± 9 |
| CCN1CCC[SiH2]1 | 246 ± 2 |

---

From CC1CNC(F)=C1NS

| product | barrier (kJ/mol) |
|---|---|
| CC1CNC2(F)C1[NH+]2[S-] | 195 ± 3 |
| C[C@H]1C[NH+]=C(F)[C@H]1N[S-] | 200 ± 3 |
| C[C@H]1CN2[C@@H](F)[C@@]12NS | 314 ± 3 |
| C[C@H]1CN2[C@@H](F)[C@]12NS | 331 ± 9 |
| C.FC1=NCC=C1NS | 334 ± 3 |
| CC1CN=C=C1NS.F | 398 ± 3 |
| CC1CN=C/C1=[NH+]\[S-].F | 401 ± 3 |
| C=N/C(F)=C(\CC)NS | 459 ± 3 |

---

From C[C@H]1CC(=N)O[C@H](C)C1

| product | barrier (kJ/mol) |
|---|---|
| C=CCC(C)CC(N)=O | 220 ± 3 |
| C[C@@H](CC#N)C[C@@H](C)O | 261 ± 3 |
| C=CCC(C)CC(=N)O | 270 ± 3 |
| C[C@H]1C=C(N)O[C@H](C)C1 | 274 ± 3 |
| C/C=C\C(C)CC(=N)O | 309 ± 3 |
| C[C@@H](O)C[C@@H](C)C=C=N | 342 ± 3 |

---

From CCOC(C)(N)O

| product | barrier (kJ/mol) |
|---|---|
| CC(N)=O.CCO | 142 ± 2 |
| CCOC(C)=O.N | 159 ± 2 |
| CCOC(C)=N.O | 196 ± 2 |
| CC(=N)O.CCO | 212 ± 2 |
| C=C(N)O.CCO | 256 ± 2 |
| C.CCOC(N)=O | 295 ± 2 |

---

From N#CC1CN=N1.Nc1noc(=O)o1

| product | barrier (kJ/mol) |
|---|---|
| N=C(C1CN=N1)n1oc(=O)oc1=N | 108 ± 4 |
| NC1=NOC(O)(N=C=C2CN=N2)O1 | 206 ± 4 |
| N=C(Nc1noc(=O)o1)C1CN=N1 | 246 ± 4 |
| N#CC1=NN(N2OC(=O)OC2N)C1 | 258 ± 4 |

---

From C[C@]1(Cl)OC[C@H]2O[C@H]21

| product | barrier (kJ/mol) |
|---|---|
| C=C1OC[C@H]2O[C@@H]12.Cl | 185 ± 2 |
| CC1(Cl)OCCC1=O | 243 ± 9 |
| C[C@]1(Cl)OC=C[C@H]1O | 277 ± 3 |
| C=C(Cl)[C@@H]1O[C@@H]1CO | 299 ± 2 |
| CC(=O)[C@@H]1O[C@@H]1CCl | 317 ± 2 |

---

From C=C(C)CC1(O)C=N1

| product | barrier (kJ/mol) |
|---|---|
| C=C(C)CC(=O)C=N | 123 ± 9 |
| [CH]/N=C(/O)CC(=C)C | 184 ± 2 |
| [CH]/N=C(\O)CC(=C)C | 187 ± 2 |